Computed reactions, easiest found (gas phase, electronic energies; reactants and products apart)

Reactions of C#CC(C)=C=O.O=CO

| product | barrier (kJ/mol) | reaction energy (kJ/mol) |
|---|---|---|
| CC1=C=CC(O)OC1=O | 130 ± 2 | -9 ± 2 |
| C#CC(C)(C=O)C(=O)O | 173 ± 2 | -94 ± 2 |
| CC(=C=CC=O)C(=O)O | 185 ± 2 | -142 ± 2 |
| CC1=C=COC(O)C1=O | 202 ± 2 | 59 ± 2 |
| CC(=C=CC(=O)O)C=O | 214 ± 2 | -144 ± 2 |
| C=C=C(C)C(=O)C(=O)O | 217 ± 2 | -122 ± 2 |
| C=C(OC=O)C(C)=C=O | 259 ± 2 | -117 ± 2 |

Reactions of C=CC(C)=C=O.O=CO

| product | barrier (kJ/mol) | reaction energy (kJ/mol) |
|---|---|---|
| C=CC(C)C(=O)OC=O | 73 ± 2 | -86 ± 2 |
| CC(=C=O)C(C)OC=O | 114 ± 2 | -58 ± 2 |
| C/C(C=O)=C/CC(=O)O | 177 ± 2 | -117 ± 2 |
| C/C=C(/C)C(=O)C(=O)O | 181 ± 2 | -100 ± 2 |
| C=CC(=C)C(=O)C(O)O | 200 ± 2 | -8 ± 2 |

Reactions of C#[N+][O-].O=C=CCC1CO1

| product | barrier (kJ/mol) | reaction energy (kJ/mol) |
|---|---|---|
| C1=NO/C(=C\CC2CO2)O1 | 86 ± 3 | -160 ± 3 |
| O=C=CCC1C=NOCO1 | 218 ± 3 | -207 ± 3 |
| O/N=C\OC#CCC1CO1 | 219 ± 3 | 38 ± 3 |
| O=CN1C(=O)[C@H]1C[C@H]1CO1 | 319 ± 9 | -241 ± 3 |

Reactions of C#[N+][O-].C=CCC=C=O

| product | barrier (kJ/mol) | reaction energy (kJ/mol) |
|---|---|---|
| O=C=CCC1CC=NO1 | 47 ± 3 | -200 ± 3 |
| O=C=CCC1C=NOC1 | 63 ± 3 | -187 ± 3 |
| C=CC/C=C1/OC=NO1 | 86 ± 3 | -160 ± 3 |
| C=CCC1ON=CC1=O | 90 ± 3 | -208 ± 3 |
| C=[N+]([O-])C/C=C/C=C=O | 151 ± 3 | -104 ± 3 |
| C#N.C=CCC1OC1=O | 207 ± 3 | -195 ± 3 |
| C=CCC#CO/C=N\O | 220 ± 3 | 39 ± 3 |
| C=CCC=C=O.[C-]#[N+]O | 257 ± 3 | 61 ± 3 |

Reactions of C#[N+][O-].CC(=C=O)CN

| product | barrier (kJ/mol) | reaction energy (kJ/mol) |
|---|---|---|
| C/C(CN)=C1\OC=NO1 | 85 ± 3 | -163 ± 3 |
| NCC(=C=O)C/C=N\O | 198 ± 3 | -140 ± 3 |
| C/C([C]O)=C\N.[C-]#[N+]O | 275 ± 3 | 237 ± 3 |

Reactions of C#[N+][O-].CC(=C=O)S(C)=O

| product | barrier (kJ/mol) | reaction energy (kJ/mol) |
|---|---|---|
| CSC1(C)C(=O)ON1C=O | 76 ± 3 | -272 ± 3 |
| C#N.CS(=O)C1(C)OC1=O | 203 ± 3 | -186 ± 3 |

Reactions of C#[N+][O-].CC(=C=O)C=O

| product | barrier (kJ/mol) | reaction energy (kJ/mol) |
|---|---|---|
| C/C(=C/O)C(=O)C#[N+][O-] | 55 ± 3 | -103 ± 3 |
| CC(=C=O)C1OC=NO1 | 73 ± 3 | -118 ± 3 |
| CC1(C=O)ON=CC1=O | 97 ± 3 | -172 ± 3 |
| [C-]#[N+]OC(=O)/C(C)=C\O | 101 ± 3 | -39 ± 3 |
| Cc1coc[n+]([O-])c1=O | 147 ± 3 | -128 ± 3 |

Reactions of C#[N+][O-].N#CCC=C=O

| product | barrier (kJ/mol) | reaction energy (kJ/mol) |
|---|---|---|
| O=C=CCc1ncno1 | 59 ± 3 | -227 ± 3 |
| N#CC/C=C1/OC=NO1 | 75 ± 3 | -166 ± 3 |
| C=NOC(C#N)C=C=O | 141 ± 9 | -87 ± 3 |
| C#N.N#CCC1OC1=O | 200 ± 3 | -187 ± 3 |
| N#CCC1=CON=CO1 | 261 ± 3 | -119 ± 3 |

Reactions of C#[N+][O-].O=C=CCc1ccc(F)cc1

| product | barrier (kJ/mol) | reaction energy (kJ/mol) |
|---|---|---|
| O=C=CC[C@]12C=CC(F)=C[C@H]1C=NO2 | 95 ± 4 | -60 ± 4 |
| O=C=CCC1=C[C@H]2C=NO[C@@]2(F)C=C1 | 99 ± 4 | -86 ± 4 |

Reactions of C#[N+][O-].CC(C)CC=C=O

| product | barrier (kJ/mol) | reaction energy (kJ/mol) |
|---|---|---|
| CC(C)C/C=C1\OC=NO1 | 85 ± 3 | -157 ± 3 |
| CC(C)CCC(=O)C#[N+][O-] | 152 ± 3 | -120 ± 3 |
| CC(C)CC#CO/C=N\O | 217 ± 3 | 33 ± 3 |

Reactions of C#[N+][O-].C=CCC(C)=C=O

| product | barrier (kJ/mol) | reaction energy (kJ/mol) |
|---|---|---|
| C=CC/C(C)=C1/OC=NO1 | 84 ± 3 | -164 ± 3 |
| C=CC/C(C)=C1\OC=NO1 | 87 ± 3 | -165 ± 3 |
| C=CCC1(C)ON=CC1=O | 95 ± 3 | -229 ± 3 |

Reactions of C#[N+][O-].O=C=CCCO

| product | barrier (kJ/mol) | reaction energy (kJ/mol) |
|---|---|---|
| OCC/C=C1\OC=NO1 | 89 ± 3 | -154 ± 3 |
| OCC/C=C1/OC=NO1 | 90 ± 3 | -156 ± 3 |
| O=C=CCCO/C=N\O | 114 ± 3 | -112 ± 3 |
| C=NOC(C=C=O)CO | 156 ± 9 | -106 ± 3 |
| OCCC#CO/C=N\O | 215 ± 3 | 27 ± 3 |